Calculated barriers (electronic energies, gas phase; closed-shell steps only; ±0.03 eV)

CC(C)=C(C)C#C[CH2:1][CH2:2][NH2:3]>>CC(C)=C(C)C#C[CH:1]=[CH2:2].[NH3:3]
broken C1–H4, C2–N3; formed N3–H4
barrier 2.74 eV

CC(C)=C(C)C#C[CH2:1][CH2:2][NH2:3]>>CC(C)=C(C)C#C[CH3:1].[CH2:2]=[NH:3]
broken C1–C2, N3–H4; formed C1–H4
barrier 4.44 eV

CC(C)=[C:1]([CH3:2])[C:3]#CCCN>>CC(C)=[C:1]=[CH2:2].NCCC#[CH:3]
broken C1–C3, C2–H4; formed C3–H4
barrier 5.31 eV